Calculated reaction energies (gas phase, no zero-point energy; products apart, ions in contact; closed-shell steps only; machine-learned potential)

Reactions of COC(Cl)C1(S)CCCCC1

| product | reaction energy (kJ/mol) |
|---|---|
| COC(Cl)C1=CCCCC1.S | 84 ± 3 |
| COC(Cl)=C1CCCCC1.S | 96 ± 3 |
| CCCCCC(=S)C(Cl)OC | 86 ± 3 |
| C[C@@H]1CCC[C@](S)([C@H](O)Cl)C1 | -45 ± 3 |

Reactions of COC[N+]#C/C=C/P(C)C

| product | reaction energy (kJ/mol) |
|---|---|
| C=O.C=[N+]=C/C=C/P(C)C | 49 ± 3 |
| C=O.C[N+]#C/C=C/P(C)C | 0 ± 3 |

Reactions of CC(N)=C=C=CO

| product | reaction energy (kJ/mol) |
|---|---|
| CC(N)=C=CC=O | -75 ± 2 |
| CC(=[NH2+])C=C=C[O-] | 32 ± 2 |

Reactions of C#CC(C)(C)C(=C=CC)CN

| product | reaction energy (kJ/mol) |
|---|---|
| CC=C=C1CNC=CC1(C)C | -142 ± 3 |

Reactions of C=C(CO)N(C)C

| product | reaction energy (kJ/mol) |
|---|---|
| C=C([CH-]O)[NH+](C)C | 249 ± 2 |
| CN(C)C1(O)CC1 | 22 ± 2 |
| C=C(COC)NC | 6 ± 2 |
| C=CN(C)C.C=O | 82 ± 2 |

Reactions of C=C(F)C(C)C(C)=O

| product | reaction energy (kJ/mol) |
|---|---|
| C/C=C(/F)CC(C)=O | 0 ± 2 |
| C/C=C(/C)F.C=C=O | 104 ± 2 |
| C=C(F)/C(C)=C(/C)O | 25 ± 2 |
| CC(=O)[C@@]1(C)C[C@@H]1F | 30 ± 2 |
| C=C=C(C)C(C)=O.F | 87 ± 2 |
| C=C(O)C(C)C(=C)F | 50 ± 2 |

Reactions of C[C@@H]1CO[C@@H](C)C(=O)C1

| product | reaction energy (kJ/mol) |
|---|---|
| C/C=C(\O)CC(C)C=O | 49 ± 2 |

Reactions of C[C@@H]1CCO[C@@]1(O)CN

| product | reaction energy (kJ/mol) |
|---|---|
| CC(CCO)C(=O)CN | 19 ± 3 |
| CC(CCO)/C(O)=C/N | 51 ± 3 |
| CC1CCOC(=O)C1.N | -23 ± 3 |
| C/C(CCO)=C(/O)CN | 63 ± 3 |
| C=CC(C)C(O)(O)CN | 27 ± 3 |
| CC(CC=O)/C(O)=C/N.[H][H] | 156 ± 3 |